Lowest calculated barriers found (gas phase, electronic energies; products apart; from a machine-learned potential)

Reactant: CCN1CC(C)=C=C(O)S1
Product: CCN1CC(C)=CC(=O)S1
Reaction energy: -50 ± 1 kcal/mol
Barrier: 20 ± 1 kcal/mol

Reactant: CCN1CC(C)=C=C(O)S1
Product: CCN(S)CC(C)=C=C=O
Reaction energy: -10 ± 1 kcal/mol
Barrier: 46 ± 1 kcal/mol

Reactant: CCN1CC(C)=C=C(O)S1
Product: CC1=CC2(O)CCN(C1)S2
Reaction energy: -46 ± 1 kcal/mol
Barrier: 63 ± 2 kcal/mol

* * *

Reactant: C=C(NO)N(CO)C(N)CO
Product: C/C(=N/C(N)CO)NO.C=O
Reaction energy: 5 ± 1 kcal/mol
Barrier: 31 ± 1 kcal/mol

Reactant: C=C(NO)N(CO)C(N)CO
Product: C/C(=N/O)N(CO)C(N)CO
Reaction energy: -15 ± 1 kcal/mol
Barrier: 45 ± 1 kcal/mol

Reactant: C=C(NO)N(CO)C(N)CO
Product: C=C(NO)NCO.N=CCO
Reaction energy: 15 ± 1 kcal/mol
Barrier: 56 ± 1 kcal/mol

Reactant: C=C(NO)N(CO)C(N)CO
Product: N[C@@H]1COC[C@H](NO)N1CO
Reaction energy: -8 ± 1 kcal/mol
Barrier: 84 ± 1 kcal/mol

* * *

Reactant: CCC1(C)CC=C(S)C1
Product: CCC1(C)CCC(=S)C1
Reaction energy: -3 ± 1 kcal/mol
Barrier: 51 ± 1 kcal/mol

Reactant: CCC1(C)CC=C(S)C1
Product: CCC(C)(C)CC=C=S
Reaction energy: 19 ± 1 kcal/mol
Barrier: 74 ± 1 kcal/mol

Reactant: CCC1(C)CC=C(S)C1
Product: C=CC(S)CC(=C)CC
Reaction energy: 23 ± 1 kcal/mol
Barrier: 86 ± 1 kcal/mol

* * *

Reactant: C=CC#C/C(C)=N/C
Product: CC1=C=C=CCN1C
Reaction energy: 40 ± 1 kcal/mol
Barrier: 53 ± 1 kcal/mol

Reactant: C=CC#C/C(C)=N/C
Product: CC=C=C1C/C1=N\C
Reaction energy: 28 ± 1 kcal/mol
Barrier: 78 ± 1 kcal/mol

Reactant: C=CC#C/C(C)=N/C
Product: CN1C2=C=CCC21C
Reaction energy: 75 ± 2 kcal/mol
Barrier: 106 ± 1 kcal/mol

* * *

Reactant: CSC(S)(Br)C(C)(C)O
Product: Br.CSC(=S)C(C)(C)O
Reaction energy: 4 ± 1 kcal/mol
Barrier: 24 ± 1 kcal/mol

Reactant: CSC(S)(Br)C(C)(C)O
Product: CC(C)(O)C(=S)Br.CS
Reaction energy: 17 ± 1 kcal/mol
Barrier: 35 ± 1 kcal/mol

Reactant: CSC(S)(Br)C(C)(C)O
Product: C=C(C)C(S)(Br)SC.O
Reaction energy: 17 ± 1 kcal/mol
Barrier: 73 ± 1 kcal/mol

* * *

Reactant: C#CC(CN)SCC
Product: C=C=CCN.CC=S
Reaction energy: 19 ± 1 kcal/mol
Barrier: 41 ± 1 kcal/mol

Reactant: C#CC(CN)SCC
Product: C=C=CSCC.C=N
Reaction energy: 20 ± 1 kcal/mol
Barrier: 50 ± 1 kcal/mol

Reactant: C#CC(CN)SCC
Product: C#CC(=C)SCC.N
Reaction energy: 11 ± 1 kcal/mol
Barrier: 60 ± 1 kcal/mol

Reactant: C#CC(CN)SCC
Product: CC[S+]1[C-]2CNCC21
Reaction energy: 28 ± 1 kcal/mol
Barrier: 82 ± 2 kcal/mol

Reactant: C#CC(CN)SCC
Product: CCSC1C=CNC1
Reaction energy: -28 ± 1 kcal/mol
Barrier: 84 ± 1 kcal/mol

* * *

Reactant: CCN(CN)C(O)(S)CO
Product: CCN(CN)C(=O)CO.S
Reaction energy: -9 ± 1 kcal/mol
Barrier: 14 ± 1 kcal/mol

Reactant: CCN(CN)C(O)(S)CO
Product: CCN(CN)C(=S)CO.O
Reaction energy: -7 ± 1 kcal/mol
Barrier: 43 ± 1 kcal/mol

Reactant: CCN(CN)C(O)(S)CO
Product: C=N.CCNC(O)(S)CO
Reaction energy: 19 ± 1 kcal/mol
Barrier: 64 ± 1 kcal/mol

Reactant: CCN(CN)C(O)(S)CO
Product: C=C.NCNC(O)(S)CO
Reaction energy: 17 ± 1 kcal/mol
Barrier: 76 ± 1 kcal/mol

* * *

Reactant: C/C=C(/C)N1NN1C
Product: C/C=C(/C)[N-]/[NH+]=N\C
Reaction energy: -27 ± 1 kcal/mol
Barrier: 27 ± 2 kcal/mol